[4+2] cycloaddition, calculated barrier and reaction energy (electronic energies, gas phase; relative to separate molecules; ±0.8 kcal/mol)

barrier, reaction energy in kcal/mol
C=CC(S)C=S.C=N/C(C)=C/P | C=C[C@H](S)[C@@H]1CN=C(C)[C@@H](P)S1 | 12.5 | -41.6
C#CC1(C)SS1.C=C(N)C(O)=S | CC1(C2=CCC(N)=C(O)S2)SS1 | 17.4 | -43.5
C=C(N)/C=C\F.NC1=CCCP1 | NC1=C[C@H](F)[C@H]2CCP[C@@]2(N)C1 | 20.3 | -42.0
C=C1OC1ON.C=NC(=C)CO | NO[C@H]1O[C@@]12CCC(CO)=NC2 | 22.7 | -59.3
C=CC(Cl)=C=O.SCC1C=NO1 | O=C1C(Cl)=CCN2O[C@H](CS)[C@H]12 | 24.9 | -42.8
C=C(S)C#CS.N#C[C@]12N[C@H]1S2 | SC1=C=C(S)C([C@]23N[C@H]2S3)=NC1 | 29.9 | -10.2
C#CC#CN.C=CCC#CO | C=CCC1=C(O)C(N)=C=C=C1 | 30.4 | -69.8
C=C(O)/C=C\O.OC/C=C(\F)Br | OC[C@H]1CC(O)=C[C@H](O)[C@]1(F)Br | 33.2 | -43.9
C#CC#CN.C=CCC#CO | NC1=C=C=CCC1CC#CO | 33.5 | -13.2
C=COCBr.O=C1CC=C1F | FC1=C2C[C@H]1C[C@@H](OCBr)O2 | 39.6 | 25.0